[1,2] hydrogen shift, calculated (gas phase, electronic energies; closed-shell steps only; machine-learned potential, ±0.6 kcal/mol)

barrier, reaction energy in kcal/mol
CN1N=C(CC#N)[SiH2]1 | C[N+]1=NC(CC#N)[SiH-]1 | 49.8 | 17.0
C/C(=C\C=N/S)C(C)S | C/C(=C\C=[NH+]/[S-])C(C)S | 51.9 | 2.8
C/C(=N\O)N(C)O | C/C(N[O-])=[N+](/C)O | 56.6 | 15.2
CSC1COC=NN1C | CSC1CO[C]NN1C | 75.6 | 36.3
C=C(C)/C=N\SC | C=C(C)/C=N\[SH+][CH2-] | 78.7 | 56.8